Calculated relative energies of isomers, kcal/mol (electronic energies, gas phase; best shapes found; from a machine-learned potential, ±0.6 kcal/mol)

isomer,energy
CP(C)CC(=O)C[Si](C)(C)C,0.0
CP(C)C/C(O)=C/[Si](C)(C)C,11.1
CP(C)C(O)/C=C\[Si](C)(C)C,23.7

---

isomer,energy
NC(=O)C1CCCC1=O,0.0
C=CC/C(O)=C/C(N)=O,18.5
C=CC/C(O)=C/C(=N)O,33.7
NC1=C=C(O)CCCO1,62.3